Isomers by computed energy, kJ/mol (electronic energies, gas phase; best shapes found; from a machine-learned potential)

OC/C=N/CC(F)F  0
OC/C=N/C(F)CF  16 ± 2
O/C=C/NCC(F)F  29 ± 2
FC(F)CNC1CO1  63 ± 2

CC[Si@H](C)O[C@H](C)C(=N)OC  0
CO/C(=N/[SiH](C)C)C(C)OC  79 ± 3
COC(=N)C(C)OC[SiH](C)C  147 ± 3
CO/N=C\C(C)OC[SiH](C)C  314 ± 3

CS(=O)(=O)C1C=COC=C1  0
CS(=O)(=O)C1=C[C@H]2O[C@H]2C1  68 ± 3
C=S1(=O)OC2CC1C=CO2  170 ± 3
CS(=O)(O)=c1ccocc1  198 ± 3
CS1(=O)=C/C=C\O/C=C\O1  273 ± 3

C#C/C=N\C  0
C=C=CN=C  2 ± 1
C=NC1C=C1  78 ± 1
C1=CCNC=1  79 ± 1

COC1=NOC(/N=C/CS)C1  0
CO/C(C/C=N/C=C/S)=N/O  50 ± 3
CO[C@]1(N=O)CC=N[C@@H]1CS  69 ± 3
CO[C@]12C[C@H](ON1)N2/C=C\S  152 ± 3
CO[C@H]1[C@H]2[C@H](/N=C/CS)ON21  206 ± 3

C=C/C=N/CCc1ccccc1  0
C/C=C\N1CC1c1ccccc1  73 ± 4
C=C[C@H]1N=CC[C@H]2C=CC=C[C@H]12  84 ± 4
C=C[C@H]1N=CC[C@]12C=CC=CC2  89 ± 4
C=C[C@H]1[C@H]2C=C[C@@H]3C(=C2)CCN13  211 ± 4

CS(=O)(=O)C/N=C/CN  0
CS(=O)([O-])=C/[NH+]=C/CN  99 ± 3
C=[N+](CCN)S(=C)(=O)[O-]  144 ± 3
C=S(=O)(O)C/N=C/CN  201 ± 3
C[SH]1(=O)C=NC(CN)O1  239 ± 3
CS1(=O)(O)CN=C1CN  253 ± 3

C=NCC(C)=O  0
C=NCCC=O  21 ± 2
C=N/C=C\CO  53 ± 2
C=N/C=C/CO  59 ± 2
C=NCC1CO1  117 ± 2
C=[NH+][CH-]C1CO1  234 ± 2

C=NP/C=C(\N)F  0
CN1PC1C(=N)F  19 ± 2
CN1P/C1=C(\N)F  104 ± 2
CN1[P-]C1C(=[NH2+])F  182 ± 9

C=NC[SiH3]  0
C1NC[SiH2]1  9 ± 1
C/N=C\[SiH3]  10 ± 1
CN1C[SiH2]1  21 ± 1
C=[NH+][CH-][SiH3]  101 ± 1
C=[NH+]C[SiH2-]  188 ± 1